Substitution at oxygen: 10 computed examples (gas phase, no zero-point energy; relative to the pair in contact; products in contact; closed-shell steps only; ±0.6 kcal/mol)

reaction energy, barrier in kcal/mol
CC(=O)OCC#N.O=[N+]=O>>CC#[O+].N#CCOON=O  +44  54
COC(=O)CC#N.[C-]#N>>CO[C]CC#N.[N-]=C=O  +44  66
CC#CCC#N.O=[N+]=O>>CC#CCC#[N+][O-].N#[O+]  +3  35
N#CCO.O=[N+]=O>>N#CC[OH+][O-].N#[O+]  +52  59
CC(=O)OCC#N.O=[N+]=O>>CC(=O)OCC#[N+][O-].N#[O+]  +10  44
N#CCS.O=[N+]=O>>N#[O+].[O-][N+]#CCS  +10  42
N#CCCCO.O=[N+]=O>>N#[O+].[O-][N+]#CCCCO  +9  40
N#CC[N+](=O)[O-].[Br-]>>N#CCN=O.[O-]Br  +58  61
N#CCC=O.O=[N+]=O>>N#[O+].O=CCC#[N+][O-]  +4  43
CC(=O)OCC#N.O=[N+]=O>>CC#[O+].N#CCO[N+](=O)[O-]  +14  29